Computed reactions, easiest found (gas phase, electronic energies; reactants and products apart; closed-shell steps only)

Reactions of CC#CS/C=C1/CN1
1. C/C=[C-]/[S+]=C\C1=NC1; barrier 131 ± 3 kJ/mol; ΔE = 95 ± 2 kJ/mol
Reactions of C#COPO.ON1C[C@H]2C[C@H]21
1. C#COP([O-])[NH+]1CC2CC21.O; barrier 221 ± 3 kJ/mol; ΔE = -238 ± 3 kJ/mol
Reactions of [SiH3]OC1CCCO1
1. C1=COCC1.O[SiH3]; barrier 244 ± 2 kJ/mol; ΔE = 89 ± 2 kJ/mol
2. O=C1CCCO1.[SiH4]; barrier 285 ± 2 kJ/mol; ΔE = 116 ± 2 kJ/mol
3. O=CCCCO[SiH3]; barrier 321 ± 2 kJ/mol; ΔE = 32 ± 2 kJ/mol
4. C1O[C@H]2C[C@@H]1[SiH2]O2.[H][H]; barrier 328 ± 2 kJ/mol; ΔE = 90 ± 2 kJ/mol
5. OCC/C=C\O[SiH3]; barrier 353 ± 2 kJ/mol; ΔE = 71 ± 2 kJ/mol
6. C=CCC(O)O[SiH3]; barrier 354 ± 2 kJ/mol; ΔE = 43 ± 2 kJ/mol
7. CCCC(=O)O[SiH3]; barrier 375 ± 9 kJ/mol; ΔE = -76 ± 2 kJ/mol
8. [SiH3]OC1CCOC1; barrier 378 ± 2 kJ/mol; ΔE = 40 ± 2 kJ/mol
Reactions of C=COC1(CC)C=CC1
1. C=C/C=C(\CC)OC=C; barrier 126 ± 2 kJ/mol; ΔE = -50 ± 2 kJ/mol
2. CCC1=CC(CC=O)C1; barrier 135 ± 2 kJ/mol; ΔE = -73 ± 2 kJ/mol
3. C=C=O.CCC1=CCC1; barrier 200 ± 2 kJ/mol; ΔE = 23 ± 2 kJ/mol
4. CC=O.CCC1=CC=C1; barrier 260 ± 2 kJ/mol; ΔE = 172 ± 2 kJ/mol